O=CC1=CC(=O)OC1=O with 15 partners: lowest computed barriers found (gas phase, no zero-point energy; relative to separate molecules)

| partner | products | barrier (kcal/mol) | reaction energy (kcal/mol) |
|---|---|---|---|
| N,N-dimethylvinylamine | CN(C)[C@H]1C[C@@H]2C(=O)OC(=O)C2=CO1 | 0.7 ± 1.0 | -32.7 ± 1.0 |
| diazomethane | O=C[C@]12CN=N[C@H]1C(=O)OC2=O | 4.3 ± 0.8 | -31.9 ± 0.9 |
| ammonia | NC1C(=O)OC(=O)/C1=C/O | 6.8 ± 0.7 | -18.1 ± 0.7 |
| isoprene | CC1=CC[C@]2(C=O)C(=O)OC(=O)[C@@H]2C1 | 7.3 ± 0.6 | -46.1 ± 0.6 |
| nitrone | CN1COC2(C=C(C=O)C(=O)O2)O1 | 8.0 ± 0.9 | -14.2 ± 0.9 |
| phosphaethene | O=C1OC(=O)C2PCOC=C12 | 10.4 ± 0.8 | -34.4 ± 0.8 |
| 1-methoxybutadiene | CO[C@H]1C=CC[C@]2(C=O)C(=O)OC(=O)[C@H]12 | 14.6 ± 0.6 | -40.2 ± 0.6 |
| cyclopentadiene | O=C1OC(=O)C(C2C=CC=C2)/C1=C\O | 14.7 ± 2.1 | -23.5 ± 0.6 |
| methylamine | CNC(=O)/C(C=O)=C\C(=O)O | 17.2 ± 0.8 | -22.5 ± 0.8 |
| pyrrole | O=C1OC(=O)[C@H]([C@@H]2C=CC=[NH+]2)/C1=C/[O-] | 17.4 ± 1.0 | 16.2 ± 1.0 |
| vinyl alcohol | O=CC[C@H]1C(=O)OC(=O)[C@@H]1C=O | 20.4 ± 0.5 | -32.4 ± 0.5 |
| hydrogen cyanide | O=C1OC(=O)C2N=COC=C12 | 24.3 ± 0.8 | -13.3 ± 0.8 |
| hydrogen fluoride | O=C1OC(=O)C(F)/C1=C\O | 25.6 ± 0.7 | -4.9 ± 0.7 |
| methanol | COC(=O)/C(C=O)=C\C(=O)O | 31.4 ± 0.4 | -16.6 ± 0.4 |
| phosphine | O=C1C/C(=C\OP)C(=O)O1 | 36.4 ± 0.7 | -25.6 ± 0.7 |